Calculated relative energies of isomers, kJ/mol (gas phase, electronic energies; best shapes found; machine-learned potential, ±3 kJ/mol)

C[C@@H](OC=O)[C@@H](O)CN  0
C[C@@H](O)[C@H](CN)OC=O  10
C[C@H]1O[C@H](O)O[C@H]1CN  30
C[C@@H](O)[C@@H]1CN[C@@H](O)O1  31

CS(=O)CCS(C)=O  0
CS(=O)C[CH-][S+](C)O  113
[CH2-][S+](O)CCS(C)=O  119